Lowest calculated barriers found (electronic energies, gas phase; products apart, ions in contact; closed-shell steps only; from a machine-learned potential, ±0.6 kcal/mol)

# CC1=C(F)COCC1

| product | barrier (kcal/mol) | reaction energy (kcal/mol) | kind |
|---|---|---|---|
| C=C/C(C)=C(/F)CO | 76.8 | +10.1 |  |
| CC1=C=COCC1.F | 95.3 | +49.8 | loss of hydrogen fluoride |
| CC1=C(CF)OCC1 | 97.1 | +1.3 |  |
| C/C(F)=C1\CCOC1 | 106.5 | +2.7 |  |


# C[C@H]([C@H](C)Cl)[C@H](N)C=O

| product | barrier (kcal/mol) | reaction energy (kcal/mol) | kind |
|---|---|---|---|
| C=C[C@@H](C)[C@H](N)C=O.Cl | 53.8 | +21.6 | loss of hydrogen chloride |
| C/C=C(/C)C(N)C=O.Cl | 58.7 | +18.4 | loss of hydrogen chloride |
| C/C=C(\C)C(N)C=O.Cl | 62.3 | +17.9 | loss of hydrogen chloride |
| C/C(=C/C=O)C(C)Cl.N | 69.3 | +12.4 | loss of ammonia |
| C[C@@H](C=N)[C@H](C)Cl.[C-]#[O+].[H][H] | 70.7 | +30.6 |  |
| C[C@H]1[C@H](N)[C@H](O)C[C@@H]1Cl | 77.6 | -7.2 |  |


# C=C(F)C(N)SC=S

| product | barrier (kcal/mol) | reaction energy (kcal/mol) | kind |
|---|---|---|---|
| N/C=C(\F)CSC=S | 20.3 | -4.5 | [3,3] sigmatropic shift |
| C=C(F)C=N.S=CS | 20.6 | +18.9 |  |
| C/C(F)=C/N.S=C=S | 31.7 | -11.0 |  |
| C=C(F)[C@H]1[NH2+][C@H]([S-])S1 | 31.8 | +30.9 | ring closure (ring of 4) |
| C=C(F)C(N)=S.C=S | 56.9 | +13.2 |  |


# N#CCC1C(=O)OC([O-])=C1Cl

| product | barrier (kcal/mol) | reaction energy (kcal/mol) | kind |
|---|---|---|---|
| N#CCC(=O)/C=C(/Cl)C(=O)[O-] | 32.8 | +3.3 |  |
| N#CCC=C=C([O-])Cl.O=C=O | 41.1 | +18.2 | loss of carbon dioxide |
| O=C1OC(=O)[C@]2(Cl)C[C@H]12.[C-]#N | 53.1 | +32.2 | loss of cyanide |
| [C-]#[N+]CC1C(=O)OC([O-])=C1Cl | 63.6 | +23.1 | [1,2] shift of a group |


# NCOC=C=O

| product | barrier (kcal/mol) | reaction energy (kcal/mol) | kind |
|---|---|---|---|
| OC1=COCN1 | 37.6 | -10.6 |  |
| C=N.O=CC=O | 42.8 | +5.4 |  |
| C=N.O=C=CO | 49.5 | +22.8 |  |
| O=C1COCN1 | 53.0 | -37.9 |  |


# CC[SiH2]OC(C)(F)NOC

| product | barrier (kcal/mol) | reaction energy (kcal/mol) | kind |
|---|---|---|---|
| CC[SiH2]O.CO/N=C(\C)F | 58.4 | +12.4 |  |
| CC[SiH2]O.CO/N=C(/C)F | 58.5 | +11.1 |  |
| C=C(F)NOC.CC[SiH2]O | 78.0 | +27.4 |  |


# CC[C@H]1C=C(Cl)[C@]1(C)F

| product | barrier (kcal/mol) | reaction energy (kcal/mol) | kind |
|---|---|---|---|
| CC/C=C/C(Cl)=C(\C)F | 32.9 | -5.9 | ring opening |


# BNOC(=O)N(CC)C(C)C

| product | barrier (kcal/mol) | reaction energy (kcal/mol) | kind |
|---|---|---|---|
| B=N.CCN(C(=O)O)C(C)C | 37.5 | -23.2 |  |
| BNO/C(O)=N\CC.C=CC | 64.2 | +48.1 | loss of propene |